Dissociation, calculated reaction energy and barrier (electronic energies, gas phase; products in contact; closed-shell steps only; machine-learned potential)

reaction energy, barrier in kcal/mol
- CCC(C)COCSN → C=[O+]CC(C)CC.N[S-]: 56.1 ± 2.1, 58.9 ± 2.1
- C[C@@H](Cl)[C@@](F)(NN)C(=S)Cl → C[C@@H](Cl)[C@](F)(C#[S+])NN.[Cl-]: 41.2 ± 0.7, 49.8 ± 0.8
- N/C=C\N(O)CO → [NH2+]=C/C=N/CO.[OH-]: 37.4 ± 2.1, 39.2 ± 2.1
- [O-]C(F)C(F)(F)F → O=CC(F)(F)F.[F-]: 13.4 ± 0.5, 17.0 ± 0.5
- CC1(C)C[C@@H](O)N[C@H]1Br → CC1(C)C=[NH+]C(O)C1.[Br-]: 6.4 ± 0.7, 21.3 ± 0.6
- C[C@@]1(Br)CN[C@@H]1ON → CC1(Br)C=[NH+]C1.N[O-]: 53.1 ± 2.1, 53.9 ± 2.2